Lowest calculated barriers found (electronic energies, gas phase; products apart)

C=C=NO[SiH2]C#CC(O)CBr

| product | reaction energy (kJ/mol) | barrier (kJ/mol) | kind |
|---|---|---|---|
| CC#N.O=[SiH]C#CC(O)CBr | -166 ± 3 | 112 ± 3 |  |
| C=C=N[Si@@H](O)C#C[C@@H](O)CBr | -315 ± 3 | 148 ± 9 |  |
| C=C=N[Si@@H](O)C#C[C@H](O)CBr | -314 ± 3 | 148 ± 9 |  |
| C=C=N[SiH2]OC#CC(O)CBr | -166 ± 3 | 176 ± 9 |  |